Substituent effects on [R]COC(=O)OC with chloride (substitution at carbon), computed (gas phase, electronic energies; relative to the pair in contact; products in contact; closed-shell steps only; lowest routes found; ±0.7 kcal/mol)

R = 4-cyanophenyl: COC(=O)OCc1ccc(C#N)cc1.[Cl-] → CCl.N#Cc1ccc(COC(=O)[O-])cc1

R,barrier / kcal/mol,reaction energy / kcal/mol
fluoromethyl,62.9,3.8
bromo,59.3,-2.6
vinyl,21.5,5.5
methoxycarbonyl,17.3,-0.2
difluoromethyl,62.5,2.3
aminomethyl,66.4,7.9
acetamido,76.4,9.8
hydroxy,69.4,6.9
2-thienyl,65.7,5.3
propargyl,17.6,0.8
4-cyanophenyl,61.6,-0.1
propynyl,18.0,1.6
cyclopropyl,64.3,4.9
2-oxopropyl,17.5,0.7
trifluoromethoxy,60.3,-1.3
hydroxymethyl,24.9,7.9
methyl,19.3,3.9
ethyl,21.3,5.9
mercapto,20.9,3.5
isopropyl,63.7,4.9